Computed reactant, transition state and product (gas phase, no zero-point energy; ±0.5 kcal/mol)

CC1(C)SC1(C)F → C=C(C)C(C)(F)S

16
reactant, positions in Å
C -1.00 -1.17 -0.18
C -0.26 0.09 -0.57
C -1.15 1.21 -1.04
S 1.31 -0.16 -1.52
C 0.99 0.45 0.15
C 1.53 -0.28 1.33
F 1.18 1.80 0.32
H -1.67 -0.96 0.66
H -1.61 -1.51 -1.02
H -0.33 -1.98 0.10
H -0.57 2.08 -1.34
H -1.74 0.87 -1.89
H -1.83 1.50 -0.23
H 1.01 0.04 2.23
H 1.41 -1.36 1.22
H 2.59 -0.06 1.44

16
transition state, 54.6 kcal/mol above the reactant
C -1.21 -1.02 0.36
C -0.58 0.22 -0.17
C -1.23 1.12 -1.01
S 1.32 -0.12 -1.74
C 0.89 0.43 -0.07
C 1.65 -0.30 1.01
F 1.13 1.80 0.11
H -1.42 -0.86 1.42
H -2.16 -1.21 -0.14
H -0.56 -1.88 0.27
H -0.92 2.16 -0.99
H -0.33 0.71 -1.88
H -2.26 0.93 -1.29
H 1.32 0.03 1.99
H 1.52 -1.38 0.92
H 2.70 -0.07 0.89

16
product, +4.7 kcal/mol relative to the reactant
C -1.16 -1.16 0.05
C -0.67 0.24 -0.19
C -1.49 1.26 -0.42
S 1.63 -0.34 -1.58
C 0.82 0.45 -0.15
C 1.48 -0.08 1.11
F 1.09 1.81 -0.20
H -0.99 -1.46 1.08
H -2.23 -1.21 -0.14
H -0.66 -1.87 -0.60
H -1.12 2.26 -0.57
H 0.78 0.15 -2.49
H -2.56 1.10 -0.46
H 1.03 0.41 1.97
H 1.35 -1.16 1.19
H 2.55 0.15 1.08

Bond lengths, start to saddle to product (Å; atoms in order): C2–S4 1.85, 2.49, 2.75; C3–H12 1.09, 1.32, 3.27; S4–H12 3.24, 1.85, 1.34